Loss of hydrogen: 6 computed examples (electronic energies, gas phase; closed-shell steps only; ±0.5 kcal/mol)

(barrier; kcal/mol)
- C[SiH2]C1CN[SiH2]O1 → C1N[Si@@H]2C[SiH2][C@H]1O2.[H][H]: 65.6
- N#CNC=O → N#CN=C=O.[H][H]: 84.0
- CCC[SiH2]OCC → CCC[Si@@H]1O[C@H]1C.[H][H]: 87.5
- CC(C)(C)CC#CO → CC(C)(C)C=C=C=O.[H][H]: 80.3
- CN(C)/C=C(\Cl)CO → CN(C)/C=C(\Cl)C=O.[H][H]: 87.3
- N=C=C(O)[C@@H](Br)[C@@H](N)Cl → N#CC(=O)[C@@H](Br)[C@@H](N)Cl.[H][H]: 69.3